CCCOC with 11 partners: lowest calculated barriers found (electronic energies, gas phase; reactants and products apart; closed-shell steps only; machine-learned potential)

| partner | products | barrier (kcal/mol) | reaction energy (kcal/mol) |
|---|---|---|---|
| methylborane | BCCCOC.C | 32.0 ± 0.5 | -0.7 ± 0.5 |
| phosphaethene | CCCOCPC | 42.1 ± 2.1 | -27.8 ± 0.5 |
| hydrogen sulfide | CCCO.CS | 65.7 ± 0.4 | -5.9 ± 0.4 |
| silane | C.CCCO[SiH3] | 67.6 ± 0.5 | -42.4 ± 0.4 |
| formic acid | CCCO.COC=O | 68.0 ± 0.4 | 0.6 ± 0.3 |
| hydroxylamine | CCCON.CO | 71.2 ± 0.6 | 0.4 ± 0.5 |
| methanethiol | CCCSC.CO | 71.3 ± 2.1 | -6.4 ± 0.5 |
| ethanol | CCCOCC.CO | 74.0 ± 0.4 | -0.1 ± 0.3 |
| phosphine | CCCP.CO | 74.3 ± 2.0 | -8.5 ± 0.4 |
| hydrogen cyanide | CCC(C=N)OC | 74.3 ± 2.1 | -9.9 ± 0.5 |
| trimethylamine | C=[N+]([CH2-])C.CCC.CO | 94.0 ± 0.8 | 41.8 ± 0.6 |